Computed reactions, easiest found (gas phase, electronic energies; products apart; machine-learned potential, ±0.03 eV)

c1cc(-c2cnc[nH]2)ccn1
1. C1=NCN=C1c1ccncc1; ΔE 0.67 eV, Ea = 2.19 eV
2. C1=NC=NC1c1ccncc1; ΔE 0.92 eV, Ea = 2.30 eV
3. C1=C/C(=C2\C=NC=N2)CC=N1; ΔE 1.63 eV, Ea = 2.81 eV

C#Cc1cnc[nH]1
1. C#CC1=NCN=C1; ΔE 0.78 eV, Ea = 2.27 eV
2. C#Cc1c[nH+][c-][nH]1; ΔE 1.13 eV, Ea = 3.16 eV
3. C=C=C1C=NC=N1; ΔE 0.59 eV, Ea = 3.35 eV

O=[N+]([O-])c1cnc[nH]1
1. [O-]/[N+](O)=C1\C=NC=N1; ΔE 0.79 eV, Ea = 1.18 eV
2. O=[N+]([O-])C1C=NC=N1; ΔE 0.97 eV, Ea = 2.58 eV
3. [O-]N(O)C1=C=[N+]=CN1; ΔE 2.89 eV, Ea = 2.92 eV
4. O=NOc1cnc[nH]1; ΔE 0.21 eV, Ea = 3.34 eV

N#CCc1cnc[nH]1
1. N#CCC1=NCN=C1; ΔE 0.65 eV, Ea = 2.21 eV
2. N#CCC1C=NC=N1; ΔE 0.74 eV, Ea = 2.33 eV
3. N=C1CC12C=NC=N2; ΔE 2.26 eV, Ea = 3.04 eV

O=C(O)Cc1cnc[nH]1
1. C=C1CN=CN1.O=C=O; ΔE 0.65 eV, Ea = 1.90 eV
2. O=C(O)CC1=NCN=C1; ΔE 0.67 eV, Ea = 2.22 eV
3. O=C(O)CC1C=NC=N1; ΔE 0.76 eV, Ea = 2.25 eV
4. O=C(O)/C=C1\CN=CN1; ΔE 0.52 eV, Ea = 3.22 eV
5. O.O=C=Cc1cnc[nH]1; ΔE 1.65 eV, Ea = 3.31 eV
6. Cc1cnc[nH]1.O=C=O; ΔE -0.22 eV, Ea = 3.36 eV

COc1ccc(-c2cnc[nH]2)cc1
1. COc1ccc(C2=NCN=C2)cc1; ΔE 0.58 eV, Ea = 2.17 eV